Reactions found by calculation (electronic energies, gas phase; reactants and products apart; closed-shell steps only; machine-learned potential)

CC1(C)C[O:1][CH:2]([OH:3])CN1[NH2:4] → CC(C)(C[OH:1])N(C[CH:2]=[O:3])[NH2:4] (rearrangement): broken O1–C2, O3–H5, N4–H6; formed O1–H6, N4–H5; activation energy 42 ± 1 kcal/mol, ΔE 11 ± 1 kcal/mol

CC1(C)CO[CH:1]([OH:2])[CH2:3][N:4]1[NH2:5] → CC(C)(CO[CH:1]=[O:2])[N:4]=[CH2:3].[NH3:5] (loss of ammonia): broken C1–C3, O2–H6, N4–N5; formed N5–H6; activation energy 63 ± 1 kcal/mol, ΔE -11 ± 1 kcal/mol

C[C:1]1(C)COC(O)[CH2:2][N:3]1N → C[CH:1](C)COC(O)/[CH:2]=[N:3]\N (rearrangement): broken C1–N3, C2–H4; formed C1–H4; activation energy 70 ± 2 kcal/mol, ΔE 7 ± 1 kcal/mol

CC1(C)CO[CH:1]([OH:2])[CH2:3]N1N → CC(C)(CO[CH:1]=[O:2])N(N)[CH3:3] (rearrangement): broken C1–C3, O2–H4; formed C3–H4; activation energy 91 ± 2 kcal/mol, ΔE 1 ± 1 kcal/mol

C[C:1]1(C)COC(O)C[N:2]1[NH2:3] → C[CH:1](C)COC(O)C[N:2]=[NH:3] (rearrangement): broken C1–N2, N3–H4; formed C1–H4; activation energy 116 ± 1 kcal/mol, ΔE 10 ± 1 kcal/mol

* * *

CC[C@:2]1(N=[CH2:1])[C@H](F)[NH:3]1 → CC[C:2]1=N[CH2:1][NH:3]C1F ([1,3] shift of a group): broken C2–N3; formed C1–N3; activation energy 40 ± 1 kcal/mol, ΔE -33 ± 1 kcal/mol

CC[C@@:2]1(N=[CH2:1])N[C@H:3]1F → CC[C:2]1=N[CH2:1][CH:3](F)N1 ([1,3] shift of a group): broken C2–C3; formed C1–C3; activation energy 48 ± 1 kcal/mol, ΔE -42 ± 1 kcal/mol

C=N[C@]1(CC)[NH:1][C@H:2]1[F:3] → C=NC1(CC)[N:1]=[CH:2]1.[FH:3] (loss of hydrogen fluoride): broken N1–H4, C2–F3; formed F3–H4; activation energy 63 ± 1 kcal/mol, ΔE 21 ± 1 kcal/mol

* * *

C1N2[SiH2]C12[OH:1].CP1SC[C:3]1=[CH2:2] → CP1SC[C@@H:3]1[CH2:2][O:1][C@@]12CN1[SiH2]2 (addition): broken O1–H4; formed O1–C2, H4–C3; activation energy 48 ± 1 kcal/mol, ΔE -16 ± 1 kcal/mol

C1N2[SiH2]C12[OH:1].CP1SC[C:3]1=[CH2:2] → CP1SC[C@H:3]1[CH2:2][O:1][C@@]12CN1[SiH2]2 (addition): broken O1–H4; formed O1–C2, H4–C3; activation energy 54 ± 1 kcal/mol, ΔE -17 ± 1 kcal/mol

* * *

CC(C)[C:1](C)([NH2:2])[O:3]C=[O:4] → C(=[O:3])[OH:4].CC(C)[C:1](C)=[NH:2] (loss of formic acid): broken C1–O3, N2–H5; formed O4–H5; activation energy 18 ± 1 kcal/mol, ΔE 13 ± 1 kcal/mol

CC(C)[C:1](N)([CH3:2])[O:3]C=[O:4] → C(=[O:3])[OH:4].CC(C)[C:1](N)=[CH2:2] (loss of formic acid): broken C1–O3, C2–H5; formed O4–H5; activation energy 27 ± 1 kcal/mol, ΔE 17 ± 1 kcal/mol

C[CH:1](C)[C:2](C)(N)[O:3]C=[O:4] → C(=[O:3])[OH:4].C[C:1](C)=[C:2](C)N (loss of formic acid): broken C1–H5, C2–O3; formed O4–H5; activation energy 27 ± 1 kcal/mol, ΔE 17 ± 1 kcal/mol

* * *

Cl[CH:1]1C2=C(CC2)[S:2]1 → Cl/[CH:1]=C1\CCC1=[S:2] (ring opening): broken C1–S2; activation energy 13 ± 1 kcal/mol, ΔE -37 ± 1 kcal/mol

ClC1SC2=C1[CH2:1][CH2:2]2 → ClC1SC(=[CH2:2])C1=[CH2:1] (ring opening): broken C1–C2; activation energy 29 ± 1 kcal/mol, ΔE -37 ± 1 kcal/mol

C1C2=C(S[CH:2]2[Cl:1])[CH2:3]1 → C1C2=[CH:2]SC2=[CH:3]1.[ClH:1] (loss of hydrogen chloride): broken Cl1–C2, C3–H4; formed Cl1–H4; activation energy 52 ± 1 kcal/mol, ΔE 28 ± 1 kcal/mol

* * *

N#C[C@@:1]12C=[C:2]1[C@@H:3]2[Cl:4] → N#C[C:1]1=[CH:3][C:2]([Cl:4])=C1 (rearrangement): broken C1–C2, C3–Cl4; formed C2–Cl4; activation energy 33 ± 1 kcal/mol, ΔE -21 ± 1 kcal/mol

* * *

C=C/C(=C/[NH2:1])C(/C=C\C)=[CH2:2] → C=C/C(C=[NH:1])=C(\C=C/C)[CH3:2] ([1,5] hydrogen shift): broken N1–H3; formed C2–H3; activation energy 31 ± 1 kcal/mol, ΔE 1 ± 1 kcal/mol

* * *

CC1N=CC([SH:1])=[N:2]1 → CC1N=CC(=[S:1])[NH:2]1 ([1,3] hydrogen shift): broken S1–H3; formed N2–H3; activation energy 34 ± 1 kcal/mol, ΔE -9 ± 1 kcal/mol

C[CH:1]1N=C(S)C=[N:2]1 → C[c:1]1nc(S)c[nH:2]1 ([1,5] hydrogen shift): broken C1–H3; formed N2–H3; activation energy 36 ± 1 kcal/mol, ΔE -14 ± 1 kcal/mol

C[CH:1]1N=CC(S)=[N:2]1 → C[c:1]1ncc(S)[nH:2]1 ([1,5] hydrogen shift): broken C1–H3; formed N2–H3; activation energy 37 ± 1 kcal/mol, ΔE -14 ± 1 kcal/mol

SC1=N[CH:2]([CH3:1])[N:3]=C1 → Sc1c[n:3]([CH3:1])[cH:2]n1 ([1,5] shift of a group): broken C1–C2; formed C1–N3; activation energy 52 ± 1 kcal/mol, ΔE -5 ± 1 kcal/mol

SC1=[N:3][CH:2]([CH3:1])N=C1 → Sc1cn[cH:2][n:3]1[CH3:1] ([1,5] shift of a group): broken C1–C2; formed C1–N3; activation energy 55 ± 1 kcal/mol, ΔE -6 ± 1 kcal/mol

CC1N=[CH:1][C:2](S)=N1 → CC(/N=[CH:2]/S)[N+]#[C-:1] (rearrangement): broken C1–C2, C1–H3; formed C2–H3; activation energy 73 ± 1 kcal/mol, ΔE 26 ± 1 kcal/mol

* * *

C=C(C)C(N)C([NH2:1])=[O:2] → C=C(C)C(N)C(=[NH:1])[OH:2] ([1,3] hydrogen shift): broken N1–H3; formed O2–H3; activation energy 50 ± 1 kcal/mol, ΔE 14 ± 1 kcal/mol

CC(=[CH2:1])[CH:2](N)[C:3](=O)[NH2:4] → CC([CH3:1])=[CH:2]N.O=[C:3]=[NH:4] (loss of isocyanic acid): broken C2–C3, N4–H5; formed C1–H5; activation energy 54 ± 1 kcal/mol, ΔE 14 ± 1 kcal/mol

C=C(C)C([NH2:1])[C:2](N)=[O:3] → C=C(C)[C@H]1[NH:1][C@@:2]1(N)[OH:3] (rearrangement): broken N1–H4; formed N1–C2, O3–H4; activation energy 62 ± 1 kcal/mol, ΔE 33 ± 1 kcal/mol

C=C(C)[CH:1](N)C(N)=[O:2] → C=C(C)/[C:1](N)=C(/N)[OH:2] ([1,3] hydrogen shift): broken C1–H3; formed O2–H3; activation energy 69 ± 1 kcal/mol, ΔE 21 ± 1 kcal/mol

C=C(C)[CH:1](N)[C:2](=O)[NH2:3] → C=C(C)[CH2:1]N.O=[C:2]=[NH:3] (loss of isocyanic acid): broken C1–C2, N3–H4; formed C1–H4; activation energy 91 ± 1 kcal/mol, ΔE 19 ± 1 kcal/mol

C=[C:1](C)[CH:2](C(N)=O)[NH2:3] → C=[CH:1]C.NC(=O)[CH:2]=[NH:3] (loss of propene): broken C1–C2, N3–H4; formed C1–H4; activation energy 103 ± 1 kcal/mol, ΔE 22 ± 1 kcal/mol

* * *

CC(=[C:1]=O)[CH:2]1C[N:4]=C[CH2:3]1 → CC1=[CH:2]C[N:4](C=[CH2:3])[C:1]1=O ([3,3] sigmatropic shift): broken C2–C3; formed C1–N4; activation energy 55 ± 1 kcal/mol, ΔE -25 ± 1 kcal/mol

O=[C:2]=C(C1C[CH:3]=[N:4]C1)[CH3:1] → O=[C:2]1C(=[CH2:1])C2C[CH2:3][N:4]1C2 (rearrangement): broken C1–H5; formed C2–N4, C3–H5; activation energy 69 ± 1 kcal/mol, ΔE -7 ± 1 kcal/mol

* * *

C=CN1N2[N:3]1[CH2:4]2.NC1O[C:1](=O)[O:2]1 → C=CN1N2[N:3]1[C:1](=O)OC(N)[O:2][CH2:4]2 (two become one): broken C1–O2, N3–C4; formed C1–N3, O2–C4; activation energy 66 ± 1 kcal/mol, ΔE -22 ± 1 kcal/mol

* * *

O=C(F)C#COC1=CN=[CH:1][CH2:2]1 → O=C(F)C#COC1=[CH:2][CH2:1]N=C1 ([1,5] hydrogen shift): broken C2–H3; formed C1–H3; activation energy 29 ± 1 kcal/mol, ΔE -3 ± 1 kcal/mol

O=C(F)C#CO[C:1]1=CN=C[CH2:2]1 → O=C(F)C#CO[CH:1]1C=NC=[CH:2]1 ([1,5] hydrogen shift): broken C2–H3; formed C1–H3; activation energy 36 ± 1 kcal/mol, ΔE 4 ± 1 kcal/mol

O=[C:1]([F:2])[C:3]#[C:4]OC1=CN=CC1 → O=[C:1]1[C:3]([F:2])=[C:4]1OC1=CN=CC1 (rearrangement): broken C1–F2; formed C1–C4, F2–C3; activation energy 56 ± 1 kcal/mol, ΔE 17 ± 1 kcal/mol

FC(C#[C:2]O[C:3]1=[CH:4]N=CC1)=[O:1] → FC1=C=[C:2]2O[C@:3]23CC=N[C@@H:4]3[O:1]1 (rearrangement): formed O1–C4, C2–C3; activation energy 59 ± 1 kcal/mol, ΔE 50 ± 1 kcal/mol

O=C(F)C#[C:1][O:2]C1=CN=C[CH2:3]1 → C1=NC=[CH:3]C1=[O:2].O=C(F)C#[CH:1] (fragmentation): broken C1–O2, C3–H4; formed C1–H4; activation energy 84 ± 2 kcal/mol, ΔE 5 ± 1 kcal/mol